Reactions found by calculation (gas phase, no zero-point energy; reactants and products apart; closed-shell steps only; machine-learned potential)

CC(C)(C)C([CH:1]=[S:2])[NH:3][NH2:4] → CC(C)(C)C([CH2:1][SH:2])[N:3]=[NH:4] (rearrangement): broken N3–H5, N4–H6; formed C1–H5, S2–H6; ΔE = -4.8 ± 0.6 kcal/mol, activation energy 40.1 ± 0.6 kcal/mol

CC(C)(C)C(N[NH2:2])[CH:1]=S → CC(C)(C)C([NH+]=[NH:2])[CH2:1][S-] ([1,4] hydrogen shift): broken N2–H3; formed C1–H3; ΔE = 36.5 ± 2.1 kcal/mol, activation energy 47.6 ± 0.7 kcal/mol

CC(C)(C)C(C=[S:1])[NH:2]N → CC(C)(C)C(C=[SH+:1])[N-:2]N ([1,4] hydrogen shift): broken N2–H3; formed S1–H3; ΔE = 43.9 ± 2.1 kcal/mol, activation energy 52.5 ± 2.1 kcal/mol

CC(C)(C)[CH:1](C=S)[NH:2][NH2:3] → CC(C)(C)[C:1](C=S)=[NH:2].[NH3:3] (loss of ammonia): broken C1–H4, N2–N3; formed N3–H4; ΔE = -13.4 ± 0.6 kcal/mol, activation energy 56.9 ± 0.7 kcal/mol

CC(C)(C)[CH:1]([CH:2]=[S:3])[NH:4]N → CC(C)(C)/[CH:1]=[N:4]/N.[CH:2][SH:3] (fragmentation): broken C1–C2, N4–H5; formed S3–H5; ΔE = 64.3 ± 0.6 kcal/mol, activation energy 63.5 ± 0.7 kcal/mol


CC[SiH2:1]CCC(C)(C)[NH2:2] → CC[SiH:1]1CCC(C)(C)[NH:2]1.[H:3][H:4] (loss of hydrogen): broken Si1–H3, N2–H4; formed Si1–N2, H3–H4; ΔE = -3.4 ± 0.6 kcal/mol, activation energy 48.3 ± 0.6 kcal/mol

CC[SiH2]C[CH2:1][C:2](C)(C)[NH2:3] → CC[SiH2]C[CH:1]=[C:2](C)C.[NH3:3] (loss of ammonia): broken C1–H4, C2–N3; formed N3–H4; ΔE = 13.8 ± 0.6 kcal/mol, activation energy 73.6 ± 0.6 kcal/mol

CC[SiH2]C[CH2:1][C:2](C)(C)[NH2:3] → CC[SiH2]C[CH3:1].C[C:2](C)=[NH:3] (fragmentation): broken C1–C2, N3–H4; formed C1–H4; ΔE = 15.8 ± 0.6 kcal/mol, activation energy 98.1 ± 0.6 kcal/mol


C1CS[C:3](=[S:2])C1.CC[BH:1]C → CC[B:1](C)[S:2][CH:3]1CCCS1 (addition): broken B1–H4; formed B1–S2, H4–C3; ΔE = -41.5 ± 0.7 kcal/mol, activation energy 3.8 ± 0.7 kcal/mol

CC[BH:1]C.S=C1SCC[CH2:2]1 → CC[B:1](C)[CH:2]1CCSC1=S.[H:3][H:4] (exchange): broken B1–H3, C2–H4; formed B1–C2, H3–H4; ΔE = 0.2 ± 0.7 kcal/mol, activation energy 28.1 ± 0.7 kcal/mol

C[BH:1][CH2:2]C.S=C1C[CH2:3]CS1 → C[BH:1][CH:3]1CSC(=S)C1.C[CH3:2] (exchange): broken B1–C2, C3–H4; formed B1–C3, C2–H4; ΔE = -0.9 ± 0.7 kcal/mol, activation energy 38.5 ± 0.7 kcal/mol


CC(C)=[C:1](/C(N)=[CH:4]/N[SiH3])[CH2:2][OH:3] → CC(C)=[C:1]=C(N)[CH2:4]N[SiH3].[CH2:2]=[O:3] (loss of formaldehyde): broken C1–C2, O3–H5; formed C4–H5; ΔE = 36.3 ± 0.8 kcal/mol, activation energy 47.4 ± 0.8 kcal/mol

CC(=C(/C(N)=C/N[SiH3])[CH2:2][OH:3])[CH3:1] → CC(C(/C(N)=C/N[SiH3])=[CH2:2])=[CH2:1].[OH2:3] (loss of water): broken C1–H4, C2–O3; formed O3–H4; ΔE = 7.8 ± 0.8 kcal/mol, activation energy 66.1 ± 0.8 kcal/mol


C1CN[C:2]([NH2:1])([OH:3])PC1 → C1CN[C:2](=[NH:1])PC1.[OH2:3] (loss of water): broken N1–H4, C2–O3; formed O3–H4; ΔE = 6.9 ± 0.6 kcal/mol, activation energy 42.4 ± 0.6 kcal/mol

N[C:1]1([OH:2])PCCC[NH:3]1 → N[C:1](PCCC[NH2:3])=[O:2] (rearrangement): broken C1–N3, O2–H4; formed N3–H4; ΔE = -3.6 ± 0.6 kcal/mol, activation energy 43.1 ± 0.6 kcal/mol

C1CN[C:2]([NH2:1])([OH:3])PC1 → C1CN[C:2](=[O:3])PC1.[NH3:1] (loss of ammonia): broken N1–C2, O3–H4; formed N1–H4; ΔE = -3.0 ± 0.6 kcal/mol, activation energy 44.2 ± 0.6 kcal/mol

N[C:1]1([OH:2])NCCC[PH:3]1 → N[C:1]1=[P:3]CCCN1.[OH2:2] (loss of water): broken C1–O2, P3–H4; formed O2–H4; ΔE = 6.8 ± 0.6 kcal/mol, activation energy 45.0 ± 0.6 kcal/mol

N[C:1]1([OH:2])NCCC[PH:3]1 → N[C:1](NCCC[PH2:3])=[O:2] (rearrangement): broken C1–P3, O2–H4; formed P3–H4; ΔE = -12.5 ± 0.6 kcal/mol, activation energy 45.9 ± 0.6 kcal/mol

O[C:2]1([NH2:1])PCCC[NH:3]1 → O[C:2](PCCC[NH2:3])=[NH:1] (rearrangement): broken N1–H4, C2–N3; formed N3–H4; ΔE = 8.3 ± 0.6 kcal/mol, activation energy 54.5 ± 0.6 kcal/mol


C=COC(C)[N:1]1C(=[S:3])[O:2]1 → C=COC(C)[N:1]1C(=[O:2])[S:3]1 ([1,3] shift of a group): broken N1–O2; formed N1–S3; ΔE = -31.8 ± 0.6 kcal/mol, activation energy 5.8 ± 0.7 kcal/mol


CNC[C@@:2]([C@H]1CCO1)([CH2:1]C)[OH:3] → CNC[C:2](C1CCO1)=[O:3].C[CH3:1] (loss of ethane): broken C1–C2, O3–H4; formed C1–H4; ΔE = 14.8 ± 0.8 kcal/mol, activation energy 88.6 ± 0.8 kcal/mol

CC[C@@:1]([C@H]1CCO1)([OH:2])[CH2:3]NC → CC[C:1](C1CCO1)=[O:2].CN[CH3:3] (loss of dimethylamine): broken C1–C3, O2–H4; formed C3–H4; ΔE = 15.7 ± 0.8 kcal/mol, activation energy 89.7 ± 0.8 kcal/mol

CC[C@@](O)(CNC)[C@H:1]1[CH2:2]C[O:3]1 → CCC(O)(CNC)/[CH:1]=[CH:2]/C[OH:3] (rearrangement): broken C1–O3, C2–H4; formed O3–H4; ΔE = -7.3 ± 0.8 kcal/mol, activation energy 90.2 ± 0.8 kcal/mol


CCCC(=[NH:1])[S:2][N:3]1C(C)=[CH:4]1 → CCCC([NH:1][CH:4]1C(C)=[N:3]1)=[S:2] ([3,3] sigmatropic shift): broken S2–N3; formed N1–C4; ΔE = -48.0 ± 0.7 kcal/mol, activation energy 13.6 ± 0.7 kcal/mol

CCCC(=N)[S:1][N:2]1C=[C:3]1C → CCCC(=N)[S:1][C:3]1(C)C=[N:2]1 ([1,3] shift of a group): broken S1–N2; formed S1–C3; ΔE = -33.3 ± 0.7 kcal/mol, activation energy 26.7 ± 0.8 kcal/mol

CCCC(=N)[S:1][N:2]1C=C1[CH3:3] → C1=[N:2]C1=[CH2:3].CCCC(=N)[SH:1] (fragmentation): broken S1–N2, C3–H4; formed S1–H4; ΔE = 0.7 ± 0.7 kcal/mol, activation energy 38.7 ± 0.8 kcal/mol